Calculated reaction path (electronic energies, gas phase; ±3 kJ/mol)

C=NC(S)C/C(=N\OC)OC → CO[C@@]1(N=O)C[C@@H](S)N(C)C1

23
reactant, positions in Å
C 2.35 0.96 -1.10
N 2.35 0.80 0.16
C 1.72 -0.38 0.73
S 3.02 -1.51 1.30
C 0.68 -1.13 -0.12
C -0.50 -0.29 -0.48
N -1.41 0.14 0.31
O -1.16 -0.29 1.62
C -2.24 0.14 2.43
O -0.58 0.00 -1.80
C -1.69 0.81 -2.19
H 1.89 0.29 -1.81
H 2.85 1.84 -1.49
H 1.24 -0.06 1.65
H 3.51 -1.76 0.08
H 1.12 -1.53 -1.02
H 0.33 -1.96 0.49
H -2.34 1.22 2.40
H -3.17 -0.32 2.09
H -2.01 -0.19 3.43
H -1.61 0.92 -3.26
H -1.65 1.78 -1.69
H -2.63 0.32 -1.92

23
transition state, 322 kJ/mol above the reactant
C 1.16 1.13 -0.26
N 1.15 0.63 0.91
C 1.22 -0.83 1.02
S 2.95 -1.38 1.06
C 0.39 -1.57 -0.06
C -0.73 -0.74 -0.60
N -1.49 0.04 0.09
O -1.17 -0.02 1.41
C -0.21 1.69 2.06
O -0.94 -0.92 -1.92
C -2.02 -0.16 -2.48
H 1.32 0.53 -1.16
H 1.04 2.20 -0.38
H 0.84 -1.08 2.00
H 3.22 -1.10 -0.22
H 1.01 -1.88 -0.89
H -0.01 -2.47 0.41
H 0.64 2.36 2.06
H -1.09 2.10 1.59
H -0.38 1.22 3.02
H -2.06 -0.45 -3.52
H -1.83 0.90 -2.37
H -2.95 -0.40 -1.97

23
product, 0 kJ/mol relative to the reactant
C -0.21 0.83 -0.16
N 1.06 0.62 0.54
C 1.00 -0.71 1.11
S 2.61 -1.34 1.65
C 0.36 -1.52 0.00
C -0.71 -0.57 -0.54
N -1.99 -0.97 0.15
O -2.11 -0.52 1.26
C 1.36 1.67 1.49
O -0.89 -0.80 -1.90
C -1.90 0.00 -2.49
H -0.05 1.44 -1.04
H -0.95 1.33 0.49
H 0.39 -0.75 2.03
H 3.20 -1.22 0.46
H 1.07 -1.70 -0.80
H -0.05 -2.47 0.33
H 2.32 1.48 1.96
H 1.42 2.63 0.97
H 0.59 1.76 2.28
H -1.98 -0.32 -3.53
H -1.63 1.06 -2.47
H -2.86 -0.14 -1.99

Bond lengths, start to saddle to product (Å; atoms in order): O8–C9 1.42, 2.07, 4.11; C1–C6 3.17, 2.68, 1.54; N2–C9 5.16, 2.07, 1.45